Computed reactions and their energies (electronic energies, gas phase; products apart; closed-shell steps only; machine-learned potential, ±0.6 kcal/mol)

C=C(C)[C:1](C1CO1)([NH2:2])[NH2:3] → C=C(C)[C:1](C1CO1)=[NH:3].[NH3:2] (loss of ammonia): broken C1-N2, N3-H4; formed N2-H4; ΔE +12.4 kcal/mol

C=C(C)C(N)(N)[CH:1]1[CH2:2][O:3]1 → C=C(C)C(N)(N)[CH2:1][CH:2]=[O:3] (rearrangement): broken C1-O3, C2-H4; formed C1-H4; ΔE -22.1 kcal/mol

C=C(C)C(N)(N)[CH:1]1[CH2:2][O:3]1 → C=C(C)C(N)(N)[C:1]([CH3:2])=[O:3] (rearrangement): broken C1-H4, C2-O3; formed C2-H4; ΔE -26.7 kcal/mol

C=C(C)C(N)([NH2:1])[CH:2]1CO1 → C=C(C)C(N)([NH3+:1])[C-:2]1CO1 ([1,3] hydrogen shift): broken C2-H3; formed N1-H3; ΔE +67.2 kcal/mol

C[C:2](C(N)(C1CO1)[NH2:3])=[CH2:1] → C[C:2]1([CH3:1])[C@](N)([C@H]2CO2)[NH:3]1 (rearrangement): broken N3-H4; formed C1-H4, C2-N3; ΔE +7.7 kcal/mol

C=[C:1](C)[C:2](N)(C1CO1)[NH2:3] → C=[CH:1]C.N[C:2](C1CO1)=[NH:3] (loss of propene): broken C1-C2, N3-H4; formed C1-H4; ΔE +10.8 kcal/mol